Lowest calculated barriers found (gas phase, electronic energies; relative to separate molecules; products apart, ions in contact; from a machine-learned potential, ±2 kJ/mol)

Reactant: CC(C)(C)CC(=O)Cl
Product: CC(C)(C)C=C=O.Cl
Barrier: 179 kJ/mol
Reaction energy: 120 kJ/mol

Reactant: CC(C)(C)CC(=O)Cl
Product: CC1(C)CC(=O)C1.Cl
Barrier: 284 kJ/mol
Reaction energy: 112 kJ/mol

Reactant: CC(C)(C)CC(=O)Cl
Product: CC(C)(C)/C=C(\O)Cl
Barrier: 336 kJ/mol
Reaction energy: 86 kJ/mol

Reactant: CC(C)(C)CC(=O)Cl
Product: CC(C)(C)CCl.[C-]#[O+]
Barrier: 341 kJ/mol
Reaction energy: 44 kJ/mol

Reactant: CC(C)(C)CC(=O)Cl
Product: CC(C)(C)C(=O)CCl
Barrier: 348 kJ/mol
Reaction energy: 45 kJ/mol

Reactant: CC(C)(C)CC(=O)Cl
Product: CC(C)(CCl)CC=O
Barrier: 375 kJ/mol
Reaction energy: 48 kJ/mol

Reactant: [O-]/C(F)=C\CCO
Product: F.[O-]C#CCCO
Barrier: 141 kJ/mol
Reaction energy: 87 kJ/mol

Reactant: [O-]/C(F)=C\CCO
Product: [O-]/C(=C\F)CCO
Barrier: 361 kJ/mol
Reaction energy: 118 kJ/mol

Reactant: CO[C@]12[SiH2][C@H](C=C1C)CS2
Product: C=S.COC1=C(C)C=C[SiH2]1
Barrier: 131 kJ/mol
Reaction energy: 141 kJ/mol

Reactant: CO[C@]12[SiH2][C@H](C=C1C)CS2
Product: COC1=C(C)CC(C=S)[SiH2]1
Barrier: 208 kJ/mol
Reaction energy: 16 kJ/mol

Reactant: CO[C@]12[SiH2][C@H](C=C1C)CS2
Product: C[SiH2]C1C=C(C)C(=O)SC1
Barrier: 309 kJ/mol
Reaction energy: -126 kJ/mol

Reactant: CC(=S)C1N=N1.CC(O)=C=N
Product: CC(=S)[C@H]1NN1[C@@](C)(O)C#N
Barrier: 33 kJ/mol
Reaction energy: -169 kJ/mol

Reactant: CC(=S)C1N=N1.CC(O)=C=N
Product: CC(=O)C(=N)C(C)(S)C1N=N1
Barrier: 36 kJ/mol
Reaction energy: -182 kJ/mol

Reactant: CC(=S)C1N=N1.CC(O)=C=N
Product: CC(=O)C(=N)N1NC1C(C)=S
Barrier: 64 kJ/mol
Reaction energy: -179 kJ/mol